Calculated reaction energies (electronic energies, gas phase; products apart; from a machine-learned potential, ±2 kJ/mol)

C=C=C=C(CC)N=C
- C=C=C1CN=C1CC: ΔE = -27 kJ/mol  (ring closure (ring of 4))
- CCC1=NCCC#C1: ΔE = 35 kJ/mol  (ring closure (ring of 6))
- C#N.C=CC#CCC: ΔE = -20 kJ/mol  (loss of hydrogen cyanide)
- C=N/C(C#CC)=C/C: ΔE = -59 kJ/mol  ([1,5] hydrogen shift)
- C=C.C=C=C=C=NC: ΔE = 132 kJ/mol  (loss of ethylene)
- C#CC1=C(CC)N1C: ΔE = 177 kJ/mol
- C=NC1(C#CC)CC1: ΔE = -10 kJ/mol